Loss of formaldehyde: 6 computed examples (electronic energies, gas phase; products apart; closed-shell steps only; machine-learned potential)

barrier, reaction energy in kcal/mol
CC1=NC(CO)=C(C)C(C)[SiH2]1 | C=O.CC1=C=N[C@H](C)[SiH2][C@@H]1C | 69.1 ± 0.8 | +50.7 ± 0.8
COCC1=C(F)B(C)CC1 | C=C1CCB(C)C1F.C=O | 55.1 ± 0.8 | +20.9 ± 0.7
C=CN(C=O)CO | C=CNC=O.C=O | 62.0 ± 0.5 | +18.8 ± 0.5
C=C[C@](C)(CO)[C@H](O)P(C)C | C=C[C@@H](C)[C@H](O)P(C)C.C=O | 96.8 ± 0.8 | +20.6 ± 0.8
CCC#CCSCO | C=O.CCC#CCS | 53.6 ± 0.6 | +20.4 ± 0.6
COCCOP(=O)(O)O | C=O.CCOP(=O)(O)O | 93.1 ± 2.1 | +10.4 ± 0.6